Isomers by computed energy, kJ/mol (electronic energies, gas phase; best shapes found; ±3 kJ/mol)

CCC1C=C(O)CCS1 < CCSC(C=C=O)CC < C=C/C(O)=C\C(S)CC < CC/C=C/C(O)CC=S
0, 65, 76, 96

C=C/C(C=S)=C\C(=O)C=S < C/C=C(/C=S)C1=C(O)C1=S < C=CC(=C=C(O)C=S)C=S < C=CC1=C(C(=O)C=S)C1S < CC1C(C=S)=C1C(=O)C=S
0, 31, 83, 112, 119